Computed activation energies (gas phase, no zero-point energy; relative to separate molecules; closed-shell steps only; from a machine-learned potential, ±0.8 kcal/mol)

{"reactant": "C#CC(=C)C(=N)N(C#N)OC", "reactions_kcal_mol": [{"product": "C#CC(=C)/C(N)=N\\C#N.C=O", "barrier": 34.8, "type": "loss of formaldehyde"}, {"product": "C#CC(=C)C(=N)N=C=N.C=O", "barrier": 40.6, "type": "loss of formaldehyde"}, {"product": "C=C=C=C.CON(C#N)C#N", "barrier": 63.3}, {"product": "CON1C(=N)C2=C=CN=C1C2", "barrier": 78.8}]}

* * *

{"reactant": "NCC(F)[SiH3].O[C@@H]1C[C@H](F)O1", "reactions_kcal_mol": [{"product": "NC[C@H](F)[SiH2]O[C@H](O)CCF", "barrier": 67.3}]}

* * *

{"reactant": "CC(C)(Cl)/N=C1\\CCO1", "reactions_kcal_mol": [{"product": "CC(C)=NC1=CCO1.Cl", "barrier": 38.2, "type": "loss of hydrogen chloride"}, {"product": "C=C.CC(C)(Cl)N=C=O", "barrier": 52.5, "type": "retro-[2+2] cycloaddition"}, {"product": "CC(C)(Cl)N=C=CCO", "barrier": 91.1}]}

* * *

{"reactant": "C#CCc1ccc(CN)cc1", "reactions_kcal_mol": [{"product": "C#CCc1ccccc1.C=N", "barrier": 105.7}]}

* * *

{"reactant": "C=C=C=C1CC1.C=CC(Cl)ON", "reactions_kcal_mol": [{"product": "NO[C@@H](Cl)[C@@H]1CCC#CC12CC2", "barrier": 31.1, "type": "[4+2] cycloaddition"}, {"product": "C=C=[C-]C1([NH2+]OC(Cl)C=C)CC1", "barrier": 35.1, "type": "addition"}]}

* * *

{"reactant": "BC#C.Cc1ccc(F)o1", "reactions_kcal_mol": [{"product": "C#CB[C@@H]1C=C(C)O[C@H]1F", "barrier": 3.0, "type": "addition"}, {"product": "C#CB[C@@H]1C=C(F)O[C@H]1C", "barrier": 3.6, "type": "addition"}, {"product": "BC(=C)C1C=C(F)OC1=C", "barrier": 27.1, "type": "addition"}, {"product": "C#CBF.Cc1ccco1", "barrier": 43.7}]}